Easiest reactions found, calculated (electronic energies, gas phase; products apart; closed-shell steps only; from a machine-learned potential)

reaction, barrier, reaction energy (kcal/mol)
CCC1=C(F)CCOC1Cl>>CCC1=COCCC1(F)Cl  37.1 ± 0.7  -0.9 ± 0.7
CCC1=C(F)CCOC1Cl>>CCC1=COCC=C1F.Cl  38.6 ± 0.8  19.9 ± 0.7
CCC1=C(F)CCOC1Cl>>C=C/C(F)=C(/CC)C(O)Cl  77.0 ± 0.7  13.1 ± 0.7
CCC1=C(F)CCOC1Cl>>CC/C(=C/Cl)C(F)CC=O  84.7 ± 0.7  8.8 ± 0.7
CCC1=C(F)CCOC1Cl>>CC/C(F)=C1/CCOC1Cl  109.2 ± 0.7  2.8 ± 0.7
CC[C@H](Br)[C@@H]1CO1>>CCC(Br)CC=O  61.6 ± 2.1  -22.6 ± 0.5
CC[C@H](Br)[C@@H]1CO1>>CCC(Br)C(C)=O  63.4 ± 2.1  -27.7 ± 0.5
N#CC(Br)CCCl>>Br.N#C/C=C\CCl  60.5 ± 2.1  16.6 ± 0.5
N#CC(Br)CCCl>>C=CC(Br)C#N.Cl  66.0 ± 0.5  20.1 ± 0.5
N#CC(Br)CCCl>>ClCCC1N=C1Br  72.1 ± 2.1  39.4 ± 0.5
N#CC(Br)CCCl>>C=CCl.N=C=CBr  75.3 ± 0.5  53.8 ± 0.5
N#CC(Br)CCCl>>N#CCC(Br)CCl  78.5 ± 0.5  -3.8 ± 0.5
N#CC(Br)CCCl>>N=C1[C@@H](Br)C[C@H]1Cl  103.2 ± 0.6  18.8 ± 0.5